Calculated reaction energies (gas phase, electronic energies; ±0.7 kcal/mol)

# C#CCCC1NN(C)S1
  C#CCCC([S-])/[NH+]=N/C   ΔE 2.7 kcal/mol  (ring opening)
  C#CCCC1N/S1=N/C   ΔE 9.2 kcal/mol  ([1,2] shift of a group)
  C#CCCC1N/S1=N\C   ΔE 8.5 kcal/mol  ([1,2] shift of a group)